Calculated reactions, lowest barriers found (gas phase, no zero-point energy; products in contact; ±0.3 kcal/mol)

From CC(=O)C/[O+]=C(/C)O
* C=C(O)OCC(C)=[OH+], Ea = 36.5 kcal/mol   ΔE = 30.7 kcal/mol
* CCC(=O)/[O+]=C(/C)O, Ea = 53.5 kcal/mol   ΔE = -7.2 kcal/mol
* C=C1COC(C)=[O+]1.O, Ea = 54.5 kcal/mol   ΔE = 9.7 kcal/mol